Computed reactions, easiest found (gas phase, electronic energies; products apart; closed-shell steps only)

Reactant: CC1COC/C1=N/S
Product: CC1COC/C1=[NH+]/[S-]
Barrier: 49.1 ± 0.6 kcal/mol
Reaction energy: +5.8 ± 0.6 kcal/mol

Reactant: CC1COC/C1=N/S
Product: C.S=NC1=CCOC1
Barrier: 75.3 ± 0.6 kcal/mol
Reaction energy: +35.8 ± 2.1 kcal/mol

Reactant: CC1COC/C1=N/S
Product: CC1COC=C1NS
Barrier: 75.8 ± 0.6 kcal/mol
Reaction energy: +7.9 ± 0.6 kcal/mol

Reactant: CC1COC/C1=N/S
Product: C=C(C)/C(CO)=N\S
Barrier: 76.9 ± 0.6 kcal/mol
Reaction energy: +7.0 ± 0.6 kcal/mol

---

Reactant: C[C@@H]1CC2(CC2)N(O)[C@H]1O
Product: C[C@@H]1CC(CCO)=N[C@H]1O
Barrier: 53.1 ± 2.1 kcal/mol
Reaction energy: -50.3 ± 0.7 kcal/mol

Reactant: C[C@@H]1CC2(CC2)N(O)[C@H]1O
Product: CCCC1(N(O)C=O)CC1
Barrier: 90.9 ± 0.7 kcal/mol
Reaction energy: -5.9 ± 0.7 kcal/mol

---

Reactant: CC[C@@]1(C)C[C@H](C)CCO1
Product: C=C(CC)CC(C)CCO
Barrier: 68.7 ± 0.4 kcal/mol
Reaction energy: +17.7 ± 0.4 kcal/mol

Reactant: CC[C@@]1(C)C[C@H](C)CCO1
Product: C=C[C@@H](C)C[C@@](C)(O)CC
Barrier: 82.2 ± 0.4 kcal/mol
Reaction energy: +12.4 ± 0.4 kcal/mol

Reactant: CC[C@@]1(C)C[C@H](C)CCO1
Product: CC[C@@H](C)C[C@H](C)CC=O
Barrier: 90.7 ± 2.1 kcal/mol
Reaction energy: +6.3 ± 0.4 kcal/mol